Computed activation energies (gas phase, electronic energies; machine-learned potential, ±0.03 eV)

reaction, barrier (eV)
COC1(C)CN=CC1=O>>C=O.CC1=C(O)C=NC1  2.34
COC1(C)CN=CC1=O>>CC1=CN=CC1=O.CO  2.89
COC1(C)CN=CC1=O>>C=C1CN=CC1=O.CO  2.93
COC1(C)CN=CC1=O>>COC1(C)CN=C=C1O  3.75
COC1(C)CN=CC1=O>>CO/C(C)=C\N=C/C=O  3.95
COC1(C)CN=CC1=O>>COC1(C)C=NC=C1O  4.33